Substituent effects on [R]C=CCCl (loss of hydrogen chloride), computed (gas phase, no zero-point energy; products apart; closed-shell steps only; lowest routes found)

R = cyanomethyl: N#CC/C=C/CCl → C=C=CCC#N.Cl

| R | barrier (kcal/mol) | reaction energy (kcal/mol) |
|---|---|---|
| vinyl | 61.9 ± 2.0 | 29.7 ± 0.4 |
| aminomethyl | 64.7 ± 2.0 | 28.8 ± 0.4 |
| cyclobutyl | 65.2 ± 2.1 | 29.3 ± 0.6 |
| ethyl | 65.7 ± 2.0 | 29.2 ± 0.4 |
| trifluoromethoxy | 65.7 ± 2.1 | 33.0 ± 0.6 |
| tert-butyl | 66.2 ± 2.1 | 28.9 ± 0.6 |
| chloro | 66.6 ± 2.0 | 30.9 ± 0.3 |
| trimethylsilyl | 74.0 ± 0.6 | 25.2 ± 0.6 |
| propargyl | 76.6 ± 0.6 | 29.9 ± 0.5 |
| difluoromethyl | 76.8 ± 0.6 | 28.4 ± 0.5 |
| methoxycarbonyl | 77.4 ± 0.6 | 29.3 ± 0.6 |
| cyanomethyl | 77.5 ± 0.5 | 29.8 ± 0.5 |
| dihydroxyboryl | 77.5 ± 0.5 | 24.4 ± 0.5 |
| cyano | 79.5 ± 0.5 | 29.9 ± 0.4 |